Loss of formaldehyde, calculated (electronic energies, gas phase; products apart; closed-shell steps only; ±0.6 kcal/mol)

reaction energy in kcal/mol
CC(=C=C(C)CS)CO | C=O.CC=C=C(C)CS | 21.3
OCc1ccc[nH]1 | C=O.c1cc[nH]c1 | 21.4
CSC(=O)NC(C)CO | C=O.CCNC(=O)SC | 21.9
COC1(C(C)C)OCCS1 | C=O.CC(C)[C]SCCO | 75.9
C/N=C/OC#CCOC | C=C=CO/C=N/C.C=O | -0.7
COCc1ccc(SC)[nH]1 | C=C1CC=C(SC)N1.C=O | 29.0